Easiest reactions found, calculated (electronic energies, gas phase; products apart; closed-shell steps only; machine-learned potential)

reaction, barrier, reaction energy (kJ/mol)
CN1CCC1(Cl)C(=O)CN >> CN1CC=C1C(=O)CN.Cl  142 ± 3  104 ± 3
CN1CCC1(Cl)C(=O)CN >> C=NCCC(Cl)C(=O)CN  230 ± 9  -22 ± 3
CN1CCC1(Cl)C(=O)CN >> C/N=C(\Cl)C(=O)CN.C=C  268 ± 9  62 ± 3
C=C=C(C)C(=O)C(O)F >> C=C=C(C)C(=O)C=O.F  216 ± 3  65 ± 3
C=C=C(C)C(=O)C(O)F >> CC1=C(C)C(=O)C(F)O1  241 ± 3  -112 ± 3
C=C=C(C)C(=O)C(O)F >> C=C=C(C)/C(O)=C(/O)F  340 ± 3  67 ± 3
C=C=C(C)C(=O)C(O)F >> C=C=C(C)C=O.O=CF  382 ± 3  46 ± 3
C=C=C(C)C(=O)C(O)F >> C#C/C(C)=C(/O)C(O)F  388 ± 3  48 ± 3
[BH3-][O+]1CC1c1ccc(F)cc1 >> BOCCc1ccc(F)cc1  135 ± 3  -252 ± 3
[BH3-][O+]1CC1c1ccc(F)cc1 >> BOC(C)c1ccc(F)cc1  172 ± 3  -258 ± 3
C=C(Br)C(F)CC=N >> C=C(Br)/C=C/C=N.F  260 ± 2  28 ± 2
C=C(Br)C(F)CC=N >> C/C(Br)=C/F.C=C=N  298 ± 2  124 ± 2
C=C(Br)C(F)CC=N >> Br.C#CC(F)CC=N  322 ± 2  145 ± 3
C=C(Br)C(F)CC=N >> Br.C=C=C(F)CC=N  333 ± 2  144 ± 3
C=C(Br)C(F)CC=N >> C#N.C=C(Br)C(C)F  429 ± 3  29 ± 2
C=CO[C@@H](C)[C@@]1(F)N=C1N >> C=COC(C)/C(F)=N\[C]N  147 ± 3  47 ± 3
C=CO[C@@H](C)[C@@]1(F)N=C1N >> C=CC1(F)N=C1N.CC=O  206 ± 3  43 ± 3
C=CO[C@@H](C)[C@@]1(F)N=C1N >> C/C=C(F)\N=C(\N)CC=O  272 ± 3  -134 ± 3
C=CO[C@@H](C)[C@@]1(F)N=C1N >> C[C@@H]1OCCN2C(=N)[C@@]12F  274 ± 9  7 ± 3
C=CO[C@@H](C)[C@@]1(F)N=C1N >> C=CO[C@@H](C)[C@@]1(F)NC1=N  339 ± 3  58 ± 3
C=CO[C@@H](C)[C@@]1(F)N=C1N >> C[C@@H]1OCCNC2=N[C@@]21F  358 ± 3  -7 ± 3
CC#COC#CCN >> C#COC#CC.C=N  322 ± 2  102 ± 2
C=CSCC(=S)S >> C=C(S)SCC=S  84 ± 2  28 ± 2
C=CSCC(=S)S >> CC1SCC(=S)S1  153 ± 2  -94 ± 2
C=CSCC(=S)S >> C=CSC=C(S)S  228 ± 2  27 ± 2
C=NCS/C=C/C=O >> C=NCC(C=O)C=S  130 ± 2  15 ± 2
C=NCS/C=C/C=O >> C=NC.O=CC=C=S  186 ± 2  92 ± 2
C=NCS/C=C/C=O >> O=CC1CN=CSC1  254 ± 2  -95 ± 2
C=NCS/C=C/C=O >> C=N[C@@H]1S[C@H]1/C=C\O  261 ± 2  16 ± 2
C=NCS/C=C/C=O >> C=NCSC=C=CO  295 ± 2  113 ± 2
C=NCS/C=C/C=O >> O=CCC1C=NCS1  347 ± 2  -91 ± 2
C=CC/C=C(/CC)C(C)(O)Cl >> C=CC/C=C(/CC)C(C)=O.Cl  110 ± 3  28 ± 3
C=CC/C=C(/CC)C(C)(O)Cl >> C=CC/C=C(/CC)C(=C)O.Cl  151 ± 3  68 ± 3
C=CC/C=C(/CC)C(C)(O)Cl >> C=CC/C=C(/CC)C(=C)Cl.O  311 ± 3  65 ± 3
CCC(=C=NO)/C=N/OC >> CCC1=C(N=O)C1NOC  258 ± 3  206 ± 3
CCC(=C=NO)/C=N/OC >> CCC(/C=N/OC)=C\N=O  260 ± 3  -13 ± 3
C=C(F)[C@@H]1C[C@](F)(ON)N1 >> C=C(F)C1CC(ON)=N1.F  139 ± 3  58 ± 3
C=C(F)[C@@H]1C[C@](F)(ON)N1 >> C=CC(=C)F.N=C(F)ON  314 ± 3  45 ± 3
C=C(F)[C@@H]1C[C@](F)(ON)N1 >> C=C(F)C=N.C=C(F)ON  316 ± 3  104 ± 3
C=C(F)[C@@H]1C[C@](F)(ON)N1 >> C#C[C@@H]1C[C@](F)(ON)N1.F  338 ± 3  119 ± 3
BrC1=NCNC=C1 >> C=N/C(Br)=C\C=N  119 ± 2  70 ± 2
BrC1=NCNC=C1 >> BrC1=N[CH-][NH+]=CC1  188 ± 2  88 ± 2
BrC1=NCNC=C1 >> BrC1=CC=NCN1  223 ± 2  9 ± 2
BrC1=NCNC=C1 >> BrC1=CCNC=N1  236 ± 2  -1 ± 2
BrC1=NCNC=C1 >> BrC1=CCN2CN12  301 ± 2  198 ± 2